Easiest reactions found, calculated (electronic energies, gas phase; from a machine-learned potential)

C#CC1(C(=O)Cl)C=CS1
→ C#C/C(=C/C=S)C(=O)Cl: barrier 21.8 ± 2.1 kcal/mol   reaction energy -8.2 ± 0.6 kcal/mol  (ring opening)
→ C#C/C(=C\C=S)C(=O)Cl: barrier 27.4 ± 2.1 kcal/mol   reaction energy -10.8 ± 0.6 kcal/mol  (ring opening)
→ O=C(Cl)C1=C=CSC=C1: barrier 55.7 ± 0.7 kcal/mol   reaction energy -13.5 ± 0.6 kcal/mol  ([1,3] shift of a group)